Computed barriers and reaction energies (electronic energies, gas phase; closed-shell steps only; ±0.6 kcal/mol)

reactant: C/C=C1/[PH:1]C(C)[C:2](=O)[S:3]1
product: C/C=C(/[P:1]1C(C)[C:2]1=O)[SH:3]
bonds: broken P1–H4, C2–S3; formed P1–C2, S3–H4
barrier: 66.8 kcal/mol
reaction energy: 39.9 kcal/mol

reactant: C/C=C1/[PH:1]C(C)C(=O)[S:2]1
product: C/C=C1/[P-:1]C(C)C(=O)[SH+:2]1
bonds: broken P1–H3; formed S2–H3
barrier: 66.8 kcal/mol
reaction energy: 59.5 kcal/mol

reactant: C/[CH:1]=C1/P[CH:2](C)[C:3](=O)[S:4]1
product: C[CH2:1]C(=[PH]=[C:2](C)[C:3]#[O+])[S-:4]
bonds: broken C2–H5, C3–S4; formed C1–H5
barrier: 79.4 kcal/mol
reaction energy: 27.8 kcal/mol

reactant: CC1P/C(=C/[CH3:1])[S:3][C:2]1=O
product: CC(PC(C=[CH2:1])=[S:3])[CH:2]=O
bonds: broken C1–H4, C2–S3; formed C2–H4
barrier: 81.7 kcal/mol
reaction energy: 32.4 kcal/mol